Computed reactions, easiest found (electronic energies, gas phase; reactants and products apart; closed-shell steps only)

C=C(O)SC=O
- C=C=O.OC=S: barrier 21.2 ± 0.4 kcal/mol, energy change 16.4 ± 0.4 kcal/mol  (loss of ketene)
- O=CCC(O)=S: barrier 35.4 ± 0.5 kcal/mol, energy change -7.7 ± 0.4 kcal/mol  ([1,3] shift of a group)
- C=C(O)OC=S: barrier 52.2 ± 0.4 kcal/mol, energy change 10.1 ± 0.4 kcal/mol  ([1,3] shift of a group)
- C=C1OC(O)S1: barrier 60.0 ± 0.5 kcal/mol, energy change 12.3 ± 0.4 kcal/mol

NC1=C(CO)CS1
- C=C(CO)C(N)=S: barrier 23.6 ± 0.5 kcal/mol, energy change -16.1 ± 0.5 kcal/mol  (ring opening)
- [NH2+]=C=C(CO)C[S-]: barrier 59.1 ± 0.5 kcal/mol, energy change 45.3 ± 0.5 kcal/mol  (ring opening)

CO[C@@H]1[C@@H](O)S[C@]1(C)OP
- CO[C@H](C=O)[C@](C)(S)OP: barrier 46.0 ± 0.7 kcal/mol, energy change -0.2 ± 0.7 kcal/mol
- COCC(C)(OP)SC=O: barrier 87.9 ± 0.7 kcal/mol, energy change -4.0 ± 0.7 kcal/mol

CCC=C=NC(=O)F
- CCC#C/N=C(\O)F: barrier 39.7 ± 0.6 kcal/mol, energy change 15.8 ± 0.6 kcal/mol  ([1,5] hydrogen shift)
- CC1C=C1/N=C(\O)F: barrier 52.0 ± 0.7 kcal/mol, energy change 33.5 ± 0.6 kcal/mol
- CCc1cnc(F)o1: barrier 54.8 ± 0.6 kcal/mol, energy change -15.8 ± 0.6 kcal/mol
- CCC(C#N)C(=O)F: barrier 57.5 ± 0.6 kcal/mol, energy change -26.7 ± 0.6 kcal/mol  ([1,3] shift of a group)
- O=C(F)/N=C\C1CC1: barrier 57.6 ± 0.6 kcal/mol, energy change -4.7 ± 0.6 kcal/mol
- C#CNC(=O)F.C=C: barrier 60.2 ± 0.6 kcal/mol, energy change 32.6 ± 0.6 kcal/mol  (loss of ethylene)
- CCC#CNC(=O)F: barrier 77.2 ± 0.6 kcal/mol, energy change 2.2 ± 0.6 kcal/mol

C=C(C)N(O)C(C)C
- CC(C)=[N+]([O-])C(C)C: barrier 31.4 ± 0.6 kcal/mol, energy change -6.0 ± 0.6 kcal/mol  ([1,4] hydrogen shift)
- C/C(CO)=N/C(C)C: barrier 50.8 ± 0.6 kcal/mol, energy change -31.8 ± 0.6 kcal/mol  ([1,3] shift of a group)
- C=CC.CC(C)=NO: barrier 50.9 ± 0.6 kcal/mol, energy change 7.2 ± 0.6 kcal/mol  (loss of propene)
- CC(C)N1CC1(C)O: barrier 56.7 ± 2.1 kcal/mol, energy change -23.0 ± 0.6 kcal/mol
- C=C(C)N=C(C)C.O: barrier 62.6 ± 0.6 kcal/mol, energy change -27.4 ± 0.6 kcal/mol  (loss of water)
- C=C(C)N=O.CCC: barrier 106.0 ± 0.6 kcal/mol, energy change 21.8 ± 0.6 kcal/mol

CC(=O)C(N)=C=CO
- CC(=O)C([NH3+])=C=C[O-]: barrier 32.5 ± 0.6 kcal/mol, energy change 25.2 ± 0.6 kcal/mol  ([1,5] hydrogen shift)
- CC1(O)C(N)=C1C=O: barrier 38.6 ± 0.6 kcal/mol, energy change 17.9 ± 0.6 kcal/mol
- CC(=O)/C(N)=C\C=O: barrier 41.1 ± 0.6 kcal/mol, energy change -21.6 ± 0.6 kcal/mol  ([1,3] hydrogen shift)
- CC1(O)C(=N)/C1=C\O: barrier 48.4 ± 0.6 kcal/mol, energy change 28.8 ± 0.6 kcal/mol
- C#CC(=N)C(C)=O.O: barrier 52.1 ± 0.6 kcal/mol, energy change 17.7 ± 0.6 kcal/mol  (loss of water)
- CC1(O)OC=C=C1N: barrier 72.1 ± 0.6 kcal/mol, energy change 24.0 ± 0.6 kcal/mol

CCC(N)(N)ON
- CCC(=N)N.NO: barrier 41.4 ± 0.5 kcal/mol, energy change 11.6 ± 0.5 kcal/mol
- CCC(=N)ON.N: barrier 53.4 ± 0.5 kcal/mol, energy change 9.5 ± 0.5 kcal/mol  (loss of ammonia)
- C/C=C(\N)ON.N: barrier 77.5 ± 0.5 kcal/mol, energy change 22.2 ± 0.5 kcal/mol  (loss of ammonia)

C=C(C)C(=O)Cl.C=C(N)PC=O
- CC(C)(C/C(N)=P/C=O)C(=O)Cl: barrier 24.9 ± 0.9 kcal/mol, energy change -38.8 ± 0.8 kcal/mol  (addition)

CBC=C=NN.CNSC(C)O
- CB/C=C(\NN)OC(C)SNC: barrier 33.0 ± 0.8 kcal/mol, energy change -22.9 ± 0.9 kcal/mol  (addition)

C=C(CSC)PN
- C=C(C)PN.C=S: barrier 42.9 ± 0.5 kcal/mol, energy change 27.1 ± 0.5 kcal/mol
- CSCC1CP1N: barrier 50.4 ± 2.1 kcal/mol, energy change -0.8 ± 0.5 kcal/mol
- CSCC1(C)NP1: barrier 72.8 ± 0.5 kcal/mol, energy change 8.3 ± 0.5 kcal/mol
- C#CCSC.NP: barrier 78.1 ± 0.5 kcal/mol, energy change 43.8 ± 0.5 kcal/mol
- C=CCSC.N=P: barrier 89.4 ± 0.5 kcal/mol, energy change 34.6 ± 0.5 kcal/mol

BC1=C(CC)CO[SiH2]1
- B1CCC2=C1[SiH2]OC2.[H][H]: barrier 30.7 ± 0.6 kcal/mol, energy change 8.4 ± 0.6 kcal/mol  (loss of hydrogen)
- [BH2-]=C1[SiH2][O+]=CC1CC: barrier 47.0 ± 0.6 kcal/mol, energy change 40.8 ± 0.6 kcal/mol  ([1,2] hydrogen shift)
- [BH3-]C1=C(CC)C[O+]=[SiH]1: barrier 47.7 ± 0.6 kcal/mol, energy change 43.5 ± 0.6 kcal/mol  ([1,3] hydrogen shift)
- B=C1[SiH2]OCC1=C.C: barrier 83.5 ± 2.1 kcal/mol, energy change 34.3 ± 0.6 kcal/mol  (loss of methane)

CC1=C(P)SCCN1O
- CC1=NCCSC1(O)P: barrier 42.9 ± 2.1 kcal/mol, energy change -30.5 ± 0.6 kcal/mol  ([1,3] shift of a group)
- C/C(=N\O)C(P)=S.C=C: barrier 50.7 ± 0.7 kcal/mol, energy change 24.9 ± 0.7 kcal/mol  (retro-[4+2] cycloaddition)
- CC1C(=P)SCCN1O: barrier 71.0 ± 0.7 kcal/mol, energy change 1.9 ± 0.6 kcal/mol  ([1,3] hydrogen shift)
- C=CN(O)C(C)C(P)=S: barrier 81.7 ± 0.7 kcal/mol, energy change 18.8 ± 0.6 kcal/mol